Isomers, calculated energies in kcal/mol (gas phase, no zero-point energy; best shapes found; ±0.6 kcal/mol)

CCCC1(F)COC(=O)C1  0.0
CCCC1(F)C=C(O)OC1  21.3
CCC[C@]1(F)CC(=O)[C@H]1O  30.3
CCCC(F)(C=C=O)CO  30.5

---

CC#CC(C)(CN)C(N)=O  0.0
CC#C[C@]1(C)CNO[C@H]1N  53.2
C/C=C1/N2C[C@]1(C)[C@H](N)O2  58.3
CC#CC(C)(C=N)CNO  63.5

---

Nc1ccc(CF)cc1  0.0
N=C1C=CC(CF)=CC1  27.1
NC1C=CC(=CF)C=C1  31.7

---

C#CC(=C=C)COC=S  0.0
C#CC(C#C)COC=S  1.0
C#CC(C#C)(C=S)CO  7.7
C#CC1(C#C)COC1S  13.8

---

C=C(P)/C(C)=C/C  0.0
CC1=C(P)CC1C  2.8
CC(=C=P)C(C)C  4.5
C[C@]12C[C@H]1C[C@@H]2P  12.9
CC1=C=[PH2]CC1C  32.4

---

C/C=C(\S)CC  0.0
CCC(C)C=S  1.5
C=CC(C)CS  3.9
C[C@H]1C(S)[C@@H]1C  8.6